Lowest calculated barriers found (electronic energies, gas phase; relative to separate molecules; from a machine-learned potential, ±9 kJ/mol)

reaction, barrier, reaction energy (kJ/mol)
ClC1=N[C]CC1.O=C(S)OCBr >> O=C(OCBr)SC1CCC(Cl)=N1  -21  -366